Lowest calculated barriers found (electronic energies, gas phase; reactants and products apart; closed-shell steps only)

C=C=NC(CC)NC
- CC#N.CC/C=N/C: activation energy 21.7 ± 0.6 kcal/mol, ΔE = -11.9 ± 0.6 kcal/mol
- CC#N.CC/C=N\C: activation energy 24.1 ± 0.6 kcal/mol, ΔE = -8.0 ± 0.6 kcal/mol
- C/C=C\NC.CC#N: activation energy 28.2 ± 0.6 kcal/mol, ΔE = -7.2 ± 0.6 kcal/mol
- C=C=N.CC/C=N/C: activation energy 41.1 ± 0.6 kcal/mol, ΔE = +16.0 ± 0.6 kcal/mol
- C#C[N-]C(CC)[NH2+]C: activation energy 50.3 ± 0.6 kcal/mol, ΔE = +45.2 ± 0.6 kcal/mol  ([1,5] hydrogen shift)
C[C@H]1C(N)=C[C@@H](C)O[C@H]1C
- C[C@H]1C(=N)C[C@@H](C)O[C@H]1C: activation energy 66.2 ± 0.7 kcal/mol, ΔE = -3.0 ± 0.7 kcal/mol  ([1,3] hydrogen shift)
- C=C[C@@H](C)/C(N)=C\[C@@H](C)O: activation energy 74.4 ± 0.7 kcal/mol, ΔE = +18.5 ± 0.7 kcal/mol
BCC1=C(C#C)C(=N)CN1
- BC=C=C1C(=C)NCC1=N: activation energy 18.9 ± 0.7 kcal/mol, ΔE = +2.0 ± 0.7 kcal/mol  ([1,5] shift of a group)
- [BH2-]1CC2=[NH+]Cc3[nH]cc1c32: activation energy 37.7 ± 0.7 kcal/mol, ΔE = -3.0 ± 0.7 kcal/mol
- C=C=C1C(=N)CNC12BC2: activation energy 58.3 ± 0.7 kcal/mol, ΔE = +26.6 ± 0.7 kcal/mol
- BCC1=NCC(N)=C1C#C: activation energy 93.5 ± 0.7 kcal/mol, ΔE = -4.2 ± 0.7 kcal/mol  ([1,5] hydrogen shift)
- BCC1=C(C#C)C(=N)C=N1.[H][H]: activation energy 100.3 ± 0.7 kcal/mol, ΔE = +37.5 ± 0.7 kcal/mol  (loss of hydrogen)
- BC/C(=C\C#C)NCC#N: activation energy 103.1 ± 0.7 kcal/mol, ΔE = +11.9 ± 0.7 kcal/mol
C=C=C(Cl)CF.N/N=C1\NOS1
- C=CC(Cl)(CF)N(N)C1=NOS1: activation energy 26.2 ± 0.9 kcal/mol, ΔE = -45.5 ± 0.8 kcal/mol  (addition)
C#C[C@](C)(CC)[C@H](C)[C@H](C)F
- C=C.C=C=C(C)[C@H](C)[C@H](C)F: activation energy 62.0 ± 0.8 kcal/mol, ΔE = +22.4 ± 0.8 kcal/mol  (loss of ethylene)
- C/C=C(/C)F.C=C=C(C)CC: activation energy 62.1 ± 0.8 kcal/mol, ΔE = +17.3 ± 0.8 kcal/mol
C#CC1(F)C=CSC1=C
- C#C[C@]12C=CS[C@@]1(F)C2: activation energy 44.5 ± 0.6 kcal/mol, ΔE = +7.3 ± 0.6 kcal/mol
- C#CS/C=C\C(F)=C=C: activation energy 69.8 ± 0.6 kcal/mol, ΔE = +34.1 ± 0.6 kcal/mol
C1OC2(CN2)P1
- C=O.P=C1CN1: activation energy 54.1 ± 0.4 kcal/mol, ΔE = +19.3 ± 0.4 kcal/mol  (retro-[2+2] cycloaddition)
- C=P.O=C1CN1: activation energy 55.1 ± 0.5 kcal/mol, ΔE = +11.0 ± 0.4 kcal/mol  (retro-[2+2] cycloaddition)
- NCC1=PCO1: activation energy 57.0 ± 0.4 kcal/mol, ΔE = -21.2 ± 0.4 kcal/mol
- OC/P=C1\CN1: activation energy 58.7 ± 0.4 kcal/mol, ΔE = +1.6 ± 0.4 kcal/mol
- OC/P=C1/CN1: activation energy 63.4 ± 0.4 kcal/mol, ΔE = 0.0 ± 0.4 kcal/mol
CO/C(C)=C(/C)C(C)(C)C
- CO[C@H]1C[C@@]1(C)C(C)(C)C: activation energy 79.0 ± 0.4 kcal/mol, ΔE = +6.0 ± 0.4 kcal/mol